Lowest calculated barriers found (gas phase, electronic energies; reactants and products apart; closed-shell steps only)

{"reactant": "C#C/C(O)=C(/CF)C(C)=C=C", "reactions_kj_mol": [{"product": "C=C1C=C=C(O)C(CF)=C1C", "reaction_energy": -64, "barrier": 92, "error": 3, "type": "ring closure (ring of 6)"}, {"product": "C=C=C=C(CF)C(O)=C=CC", "reaction_energy": 28, "barrier": 342, "error": 3, "type": "[1,5] shift of a group"}]}
{"reactant": "C=C1[C@H](C)C[C@]1(C)CS", "reactions_kj_mol": [{"product": "C=C1[C@H](C)CC[C@]1(C)S", "reaction_energy": -86, "barrier": 316, "error": 3}, {"product": "C=C1[C@H](C)C[C@H]1C.C=S", "reaction_energy": 126, "barrier": 332, "error": 3}, {"product": "C#CC(C)(CS)CCC", "reaction_energy": 47, "barrier": 464, "error": 3}]}
{"reactant": "CC(O)/C=C\\F.N#COC(S)S", "reactions_kj_mol": [{"product": "C/C(O)=C\\C(F)/N=C/OC(S)S", "reaction_energy": -133, "barrier": 173, "error": 4, "type": "addition"}]}
{"reactant": "O=C=C1[C@H]2C[C@@H]1S2", "reactions_kj_mol": [{"product": "O=C1SC2CC=C12", "reaction_energy": -104, "barrier": 73, "error": 9, "type": "[1,3] shift of a group"}]}
{"reactant": "C=C=CNN.CC(Br)SC=S", "reactions_kj_mol": [{"product": "C=C=C[NH+](N)C([S-])SC(C)Br", "reaction_energy": 26, "barrier": 48, "error": 3, "type": "addition"}, {"product": "C#C[C@H](NN)[C@H](S)S[C@H](C)Br", "reaction_energy": -56, "barrier": 107, "error": 3, "type": "addition"}, {"product": "CC(Br)SCSCC#CNN", "reaction_energy": -49, "barrier": 115, "error": 3, "type": "addition"}]}
{"reactant": "C[SiH](Br)C#N.FC1=CC(F)P1", "reactions_kj_mol": [{"product": "C[Si@H](Br)C(=N)P1C(F)=C[C@@H]1F", "reaction_energy": -3, "barrier": 182, "error": 3, "type": "addition"}, {"product": "C[Si@H](Br)C(=N)[C@@]1(F)C=C(F)P1", "reaction_energy": -8, "barrier": 196, "error": 3, "type": "addition"}, {"product": "C[Si](Br)=C=N[C@]1(F)C[C@@H](F)P1", "reaction_energy": 99, "barrier": 207, "error": 3, "type": "addition"}, {"product": "C[Si](Br)=C=N[C@@H]1[C@@H](F)P[C@H]1F", "reaction_energy": 113, "barrier": 212, "error": 3, "type": "addition"}, {"product": "C[Si@H](Br)/C=N/[C@@]1(F)C=C(F)P1", "reaction_energy": 9, "barrier": 217, "error": 3, "type": "addition"}]}